Isomers by computed energy, kcal/mol (gas phase, no zero-point energy; best shapes found; ±0.6 kcal/mol)

C[C@H]1C=C[C@@H](C)N1N  0
CC(N=N)C1CCC1  10
C[C@H]1[C@@H]2C[C@@H](C2)N1N  11
C=CC(C)N(N)C=C  14